Substituent effects on [R]C=CC=C with cyanomethanide (hydrogen transfer between molecules), calculated (electronic energies, gas phase; relative to the pair in contact; products in contact; lowest routes found; machine-learned potential, ±0.7 kcal/mol)

R = methylthio: C=C/C=C/SC.[CH2-]C#N → C=C/C=[C-]/SC.CC#N

R,barrier / kcal/mol,reaction energy / kcal/mol
methylsulfonyl,11,-1
propynyl,14,7
methylthio,14,7
isopropyl,25,22
aminomethyl,28,24